Addition, calculated barrier and reaction energy (gas phase, no zero-point energy; relative to separate molecules; closed-shell steps only; from a machine-learned potential, ±4 kJ/mol)

barrier, reaction energy in kJ/mol
C=NNPNC.N#CN=N → C=NNP(NC)N(N)C#N: 89, -167
ClC1=CCOC1.S=C/C(Br)=C/Cl → Cl/C=C(\Br)CSC1(Cl)C=COC1: 90, -97
C=C(S)B(C)O.C=C1C=CC1=O → C=C1C=CC1(O)CC(=S)B(C)O: 101, -46
ClC1CC=CO1.FC1=NCC=C1 → FC1=NC=C[C@H]1[C@@H]1CC[C@H](Cl)O1: 117, -95
BrC1CC=CC1.CC#CC(=O)Br → C=C=C(C(=O)Br)[C@H]1CC[C@H](Br)C1: 130, -122
C=CCC1=CNO1.CC(Br)SC=N → C[C@H](Br)S[C@@H](N)C/C=C/C1=CNO1: 140, -94
CCCSC=S.O[C@H]1[SiH2][C@@H]1S → CCCS[C@@H](S)O[C@H]1[SiH2][C@@H]1S: 141, -26
CC1=CNC1.N=C(CP)ON → C[C@H]1CN[C@@H]1PCC(=N)ON: 152, -130
C#C[SiH3].C=CC(N)(N)S → NC(N)(S)CCC=C=[SiH2]: 152, -21
CC(C)=NNO.CCN1C=CC1 → CCN1C=CC1C(C)(C)NNO: 188, -80
C=C1COC1=O.Fc1nccn1Br → O=C1OC=C1CC1CN=C(F)N1Br: 194, -6
C=C=C/C=C/O.CCN1CN1 → C=C/C=C\[C@H](O)[C@H]1NN1CC: 200, -160
C#C[SiH3].C=CC(N)(N)S → C=CC(N)(N)S/C=C/[SiH3]: 201, -128
C/C(O)=C(/O)S.CNC1CNC1 → CN(C1CNC1)[C@](C)(O)[C@@H](O)S: 209, -71
CNCSC.O=C(F)C1=CNO1 → CNCSCC1NO/C1=C(/O)F: 295, -6